Isomers by computed energy, kcal/mol (gas phase, electronic energies; best shapes found; machine-learned potential, ±0.6 kcal/mol)

| isomer | energy |
|---|---|
| O[C@@H]1CNC[C@@H](Br)C1 | 0.0 |
| CC(=O)CC(Br)CN | 0.7 |
| NCC(Br)/C=C/CO | 19.0 |
| NCC(Br)/C=C\CO | 20.8 |
| NC[C@@H](Br)C[C@H]1CO1 | 28.5 |

---

| isomer | energy |
|---|---|
| CC(=O)C(CN)CCC(=O)O | 0.0 |
| NC/C(=C/CO)CCC(=O)O | 19.5 |
| NC[C@@H](CCC(=O)O)[C@@H]1CO1 | 29.4 |
| NC[C@@H](CC=C(O)O)[C@@H]1CO1 | 53.2 |